Calculated barriers (electronic energies, gas phase; relative to separate molecules; closed-shell steps only; machine-learned potential)

reaction, barrier (kcal/mol)
CC=C=C(NF)SC -> C/C=C(\F)C(=N)SC | 30.2 ± 0.6
CC=C=C(NF)SC -> C/C=C(/F)C(=N)SC | 32.4 ± 2.1
CC=C=C(NF)SC -> CC#CC(=N)SC.F | 38.8 ± 0.7
CC=C=C(NF)SC -> C/C=C\C(=N\F)SC | 39.8 ± 0.6
CC=C=C(NF)SC -> C/C=C/C(=N/F)SC | 39.8 ± 0.6
CC=C=C(NF)SC -> C=S.CCC#CNF | 48.5 ± 0.6
CCP(O)CC.[C-]#[N+]NC=O -> CCP(CC)OC#N.N=CO | 28.3 ± 0.8
OC1=C(C2(F)CO2)COC1 -> O=C1COC/C1=C(\F)CO | 20.1 ± 0.7
OC1=C(C2(F)CO2)COC1 -> OC/C(F)=C1/COC=C1O | 72.3 ± 0.7
OC1=C(C2(F)CO2)COC1 -> COCC(=C=O)C1(F)CO1 | 91.5 ± 0.8
CC/C=C(\O)OCOC=O -> CCC=C=O.O=COCO | 48.1 ± 0.4
CC/C=C(\O)OCOC=O -> CCCC(=O)OCOC=O | 54.1 ± 0.4
CC/C=C(\O)OCOC=O -> CC/C=C(\OC=O)OCO | 60.1 ± 0.4
CC/C=C(\O)OCOC=O -> C.C=CC(=O)OCOC=O | 60.7 ± 0.4
CC/C=C(\O)OCOC=O -> CCC1OCOCOC1=O | 73.7 ± 0.4
C/C=N/CC#N.C=NBC(C)=O -> CC(=O)BN(C)C(C)/N=C/C#N | 42.6 ± 0.8
CN1CC[C@](C)([SiH3])[C@@]1(N)S -> CNCCC(C)([SiH3])C(N)=S | 24.2 ± 0.7
CN1CC[C@](C)([SiH3])[C@@]1(N)S -> C[NH+]1CCC(C)([SiH3])C1(N)[S-] | 28.4 ± 0.7
CN1CC[C@](C)([SiH3])[C@@]1(N)S -> CNCCC(C)([SiH3])C(=N)S | 48.2 ± 0.7
C/[O+]=C/CC#N -> C=C=[N+]=COC | 53.1 ± 0.4
C/[O+]=C/CC#N -> CO/C=C/C#[NH+] | 59.4 ± 0.6
C/[O+]=C/CC#N -> C/[O+]=C(/C)C#N | 62.5 ± 0.4
C/[O+]=C/CC#N -> CO[C]CC#[NH+] | 67.7 ± 0.5
C/[O+]=C/CC#N -> C.N#CCC#[O+] | 69.7 ± 0.4
C/[O+]=C/CC#N -> C[OH+]/C=C/C#N | 70.5 ± 0.5
C/[O+]=C/CC#N -> C=C[O+](C)C#N | 103.9 ± 0.5
CNC1N=C(F)CO1 -> C/N=C/N=C(/F)CO | 40.2 ± 0.6
CNC1N=C(F)CO1 -> CN/C=N/C(F)C=O | 49.0 ± 0.6
CNC1N=C(F)CO1 -> C=N.FC1COC=N1 | 50.4 ± 0.6
CNC1N=C(F)CO1 -> CN.Fc1cocn1 | 51.4 ± 0.6
CNC1N=C(F)CO1 -> C/N=C\OCC(=N)F | 72.8 ± 0.6
C=CC(=C)[C@@]1(N)C[C@@H](C)C1 -> C=C=CC.CC1C=C(N)C1 | 72.1 ± 0.7
C/C=C(/N)SC#COC -> CC=C=N.COC=C=S | 48.8 ± 0.6
C=C1CC1(C)N=S -> C=C1CSN=C1C | 19.1 ± 2.1
C=C1CC1(C)N=S -> C#CC/C(C)=N/S | 27.3 ± 2.1
C=C=C1OC1F.CC=C=C=CS -> CC=C=C(C=S)C/C=C1\OC1F | 20.9 ± 0.8